[1,5] hydrogen shift, calculated barrier (gas phase, no zero-point energy; closed-shell steps only)

barrier in kcal/mol
C/N=C1/CN(C)C2(CC2)C1=S>>C=[N+]1CC(NC)=C([S-])C12CC2  57.8 ± 2.1
C1=CN2CC=NC(=C1)S2>>C1=CN2C=CN=C(C1)S2  46.5 ± 0.7
C/C=C(C)\C(CC)=N/C>>C=N/C(CC)=C(/C)CC  39.5 ± 0.7
C/C=N/C(C=O)=C(/N)Cl>>C/C=N/C(=C/O)C(=N)Cl  7.3 ± 0.6
C=CN1C(=C)[BH2-][NH2+]C1=C>>C=C1[BH2-]NC(=C)/[N+]1=C\C  48.7 ± 0.7